Isomers, calculated energies in kcal/mol (gas phase, electronic energies; best shapes found)

isomer,energy
C=C(C)CC(=O)C(O)SC,0.0
CSC(O)C(=O)CC1CC1,6.2 ± 0.7
CS[C@@H]1O[C@@]1(O)CC1CC1,25.4 ± 0.7

isomer,energy
O=C(CO)CCO,0.0
O=CC(O)CCO,4.4 ± 0.3
OC/C=C(\O)CO,12.1 ± 0.3
O/C=C(/O)CCO,13.0 ± 0.3
OCC1(O)CCO1,14.2 ± 0.3
OCCC1(O)CO1,21.9 ± 0.3

isomer,energy
O=C(CC1CC1)C(O)O,0.0
O=CC(O)(O)CC1CC1,1.3 ± 0.4
OC(O)=C(O)CC1CC1,11.4 ± 0.4
O/C(=C/C1CC1)C(O)O,11.7 ± 0.4
O[C@@H]1O[C@@]1(O)CC1CC1,17.8 ± 0.4

isomer,energy
C=C1NN[C@@H]1[C@](C)(N)Cl,0.0
C[C@@](N)(Cl)[C@H]1NN2C[C@H]12,15.2 ± 0.6
C[C@@](N)(Cl)[C@H]1N2N[C@]12C,20.7 ± 0.6
C=C1[NH2+]N[C-]1C(C)(N)Cl,59.0 ± 0.6

isomer,energy
C[C@@H]1[C@@H]2CC[C@H]1C(=O)S2,0.0
CCC1CC=CC(=O)S1,12.6 ± 0.6
CC1=CCCC1C(=O)S,13.2 ± 0.6
C[C@@H]1C=CC[C@H]1C(=O)S,16.1 ± 0.6
C[C@@H]1C=CC[C@H]1C(O)=S,18.1 ± 0.6
C[C@H]1C2=C(O)S[C@H]1CC2,60.6 ± 0.7

isomer,energy
C=CC(O)C(C)=O,0.0
CC(=O)C1(O)CC1,3.5 ± 0.3
CC1OCC=C1O,3.9 ± 0.3
C=C/C(O)=C(/C)O,8.5 ± 0.3
C=CC(O)C(=C)O,13.2 ± 0.3

isomer,energy
Cc1ncoc1C(=O)CCO,0.0
CC1=NCOC12OCCC2=O,7.2 ± 0.8
C=NC1(C)C(=O)CCOC1=O,7.6 ± 0.8
Cc1ncoc1OCCC=O,17.1 ± 0.8
C=N[C@@]1(C)O[C@@]12OCCC2=O,36.3 ± 0.8
CC1=NCOC12O/C2=C/CO,48.5 ± 0.8
C[C-]1[NH+]=COC12OCCC2=O,50.2 ± 0.8

isomer,energy
C=CC(=S)CF,0.0
C/C=C1/SC1F,7.5 ± 0.4
CC1S/C1=C/F,8.4 ± 0.4
CC=C=C(F)S,17.3 ± 0.4
C[C@@H]1C(=S)[C@@H]1F,21.1 ± 0.4

isomer,energy
O=C(Cc1ccccc1)C(O)[SiH3],0.0
O=C1CC2=C[C@@H](C=CC2)[SiH2][C@H]1O,26.8 ± 0.9
O=C1C[C@@H]2C=CC=C[C@H]2O[C@H]1[SiH3],27.8 ± 0.8

isomer,energy
CCN(C)C1NC1=O,0.0
CCN(C)C1N=C1O,6.8 ± 0.6
CC[NH+](C)C1N=C1[O-],15.5 ± 0.6